Computed reactions, easiest found (gas phase, electronic energies; reactants and products apart)

From C=C(O)CP.OB1CC=CO1
→ O=C(CP)CC1CCB(O)O1: energy change -34.9 ± 0.8 kcal/mol, activation energy 27.6 ± 0.8 kcal/mol
→ O=C(CP)CC1COB(O)C1: energy change -31.7 ± 0.8 kcal/mol, activation energy 33.8 ± 0.8 kcal/mol
→ OB1CC(C/C(O)=C/P)CO1: energy change -25.2 ± 0.8 kcal/mol, activation energy 38.0 ± 0.8 kcal/mol
→ C=C(CP)OC1COB(O)C1: energy change -15.7 ± 0.8 kcal/mol, activation energy 58.9 ± 0.8 kcal/mol
→ OB1CC=CC(O)(CP)CO1: energy change -21.4 ± 0.8 kcal/mol, activation energy 77.6 ± 0.8 kcal/mol

From C[Si@@H](Cl)O[C@@](C)(CF)CN=O
→ C[C@]1(CF)CNO[Si@](C)(Cl)O1: energy change -55.1 ± 0.8 kcal/mol, activation energy 37.0 ± 2.2 kcal/mol
→ C=C(CF)O[SiH](C)Cl.C=NO: energy change 10.5 ± 0.8 kcal/mol, activation energy 47.4 ± 0.8 kcal/mol
→ C[Si@@H](Cl)O[C@](C)(/C=N/O)CF: energy change -15.7 ± 0.8 kcal/mol, activation energy 61.2 ± 0.8 kcal/mol
→ C/C(=C\N=O)CF.C[SiH](O)Cl: energy change 9.8 ± 0.8 kcal/mol, activation energy 64.1 ± 0.8 kcal/mol
→ C=C(CF)CN=O.C[SiH](O)Cl: energy change 16.0 ± 0.8 kcal/mol, activation energy 67.7 ± 0.8 kcal/mol